Calculated reactions (gas phase, electronic energies; relative to separate molecules; ±3 kJ/mol)

CC(=[O:3])[OH:4].CSC[C:1](O)=[O:2]>>CSC[C:1](O)([OH:2])[O:3]C(C)=[O:4]
broken O4–H5; formed C1–O3, O2–H5
Ea = 67 kJ/mol; ΔE = 10 kJ/mol

C[C:2](O)=[O:3].O=C(O)CS[CH3:1]>>C[C:2](O)([CH2:1]SCC(=O)O)[OH:3]
broken C1–H4; formed C1–C2, H4–O3
Ea = 301 kJ/mol; ΔE = -9 kJ/mol

CSC[C:1](O)=[O:2].O=C(O)[CH3:3]>>CSC[C:1](O)([OH:2])[CH2:3]C(=O)O
broken C3–H4; formed C1–C3, O2–H4
Ea = 327 kJ/mol; ΔE = -14 kJ/mol